Calculated relative energies of isomers, kcal/mol (electronic energies, gas phase; best shapes found; from a machine-learned potential, ±0.6 kcal/mol)

| isomer | energy |
|---|---|
| C[C@H]1CCC(=S)[C@H](N)S1 | 0.0 |
| C[C@H]1CC=C(S)[C@H](N)S1 | 1.9 |
| CC(=S)CC/C(S)=C/N | 12.8 |
| C[C@H]1CC[C@@]2(S)N[C@@H]2S1 | 51.0 |

| isomer | energy |
|---|---|
| C/C([SiH3])=C/P(F)C(C)C | 0.0 |
| C/C(=C/F)P([SiH3])C(C)C | 21.2 |
| C=C([SiH3])P(CF)C(C)C | 25.2 |
| CC(C)P1[C@H](F)[C@]1(C)[SiH3] | 25.4 |
| CC(C)/P=C(\F)C(C)[SiH3] | 26.1 |
| CC(C)=PC(C)([SiH3])CF | 27.7 |
| C=C([SiH3])C(F)PC(C)C | 28.7 |

| isomer | energy |
|---|---|
| C=C/C=C(\Cl)C=O | 0.0 |
| C=C/C=C(/Cl)C=O | 2.7 |
| C=CC1OC=C1Cl | 32.3 |

| isomer | energy |
|---|---|
| CC(=O)NC1COC(C)=N1 | 0.0 |
| CC1=NC(/N=C(/C)O)CO1 | 9.2 |
| CC1=N[C@H]2CO[C@](C)(N2)O1 | 11.9 |
| CC(=N)OC/C=N\C(C)=O | 25.9 |
| C=C1NC(CO)N=C(C)O1 | 28.5 |
| C=C1N[C@H]2CO[C@](C)(N2)O1 | 31.4 |
| C=C1OCC(N)N=C(C)O1 | 40.3 |

| isomer | energy |
|---|---|
| FC1=C2SCNC2CC1 | 0.0 |
| C=NC1CCC(F)=C1S | 12.2 |
| CN1[C@H]2CC[C@]1(F)C2=S | 29.5 |
| F/C1=C\SC/N=C/CC1 | 34.1 |

| isomer | energy |
|---|---|
| N=C/C=C(/Cl)C=N | 0.0 |
| ClC1=CC=NNC1 | 2.8 |
| ClC1=CCNN=C1 | 4.3 |
| ClC1C=C[N-][NH+]=C1 | 8.3 |
| ClC1=CNNC=C1 | 14.1 |
| ClC1=C[N-][NH+]=CC1 | 17.2 |